Retro-[4+2] cycloaddition, calculated reaction energy and barrier (gas phase, no zero-point energy; products apart; closed-shell steps only; ±0.03 eV)

reaction energy, barrier in eV
- CC1=CN(N)SC(F)(CBr)O1 → CC(=O)/C=N/N.FC(=S)CBr: -0.10, 0.93
- NC1=C[C@H]2C[C@@H]1N(O)C2 → C=NO.NC1=CCC=C1: 0.60, 1.66
- CCCN1SCN=NC1S → C=N/N=C/S.CCCN=S: 1.34, 1.93
- CC1(Cl)OCOC=C1F → C/C(Cl)=C(\F)C=O.C=O: 0.97, 1.95
- C[C@]12N=C(Cl)[C@H]1CO2 → C=O.CC1=NC(Cl)=C1: 2.01, 2.37
- C[C@H]1C[C@H]2N=C[C@@H]1CO2 → C1=CN=COC1.C=CC: 1.46, 2.40
- CP(C)OC1CN=C(N)CO1 → C=NC(=C)N.CP(C)OC=O: 0.93, 2.59
- N=C(OCBr)C1=CCCCS1 → C=C.C=CC(=S)C(=N)OCBr: 2.04, 2.65
- CC1(C)CON=C(Cl)C1 → C=C(C)C.C=C(Cl)N=O: 2.10, 2.88
- CC[C@H]1O/C(=C\Br)N=C[C@H]1C → C/C=C\N=C=CBr.CCC=O: 1.82, 2.93